Isomers by computed energy, kcal/mol (gas phase, electronic energies; best shapes found; from a machine-learned potential)

O=CN(O)C(=O)Br < O=CO/C(Br)=N\O < O=NC(O)C(=O)Br < O=NC(=O)C(O)Br < O=N[C@]1(Br)O[C@@H]1O
0.0, 15.9 ± 0.5, 27.1 ± 0.5, 34.2 ± 2.1, 52.0 ± 0.5

NCCC(=O)COO < NC/C=C(\O)COO < NCCC1(O)COO1 < NC/C=C(/O)COO
0.0, 6.9 ± 0.6, 8.3 ± 0.6, 13.0 ± 0.6

C[C@]1(OB(O)O)CC[C@@H]1Cl < CCC(Cl)C(=O)CB(O)O < CC(=O)C(Cl)CCB(O)O < C=C(O)C(Cl)CCB(O)O < C/C(O)=C(\Cl)CCB(O)O
0.0, 10.6 ± 0.7, 15.3 ± 0.7, 26.8 ± 0.7, 28.0 ± 0.7

CC(C)CCC(Cl)CC(=O)O < CC(C)[C@H]1C[C@H](Cl)CC1(O)O < CC(C)CCC(Cl)C=C(O)O
0.0, 10.3 ± 0.8, 24.0 ± 0.8

N#CCC(Cl)CCCl < N=C1C[C@H](Cl)C[C@@H]1Cl < N#CC(Cl)CCCCl < N=C=CC(Cl)CCCl
0.0, 2.0 ± 0.6, 5.7 ± 0.6, 25.9 ± 0.6

NC(N)C1(S)NCNN1 < C=NNC(N)(S)C(N)N < NCNNC(S)=C(N)N < NC(N)C1([S-])NCN[NH2+]1 < NC(N)C1([S-])NNC[NH2+]1
0.0, 4.9 ± 0.6, 6.4 ± 0.6, 9.6 ± 0.6, 10.8 ± 0.6

CN=C(F)F < C=NC(F)F < C/C(F)=N/F < C=[NH+][C-](F)F
0.0, 2.9 ± 0.3, 37.6 ± 0.3, 48.1 ± 0.3

CCC1OCC(=O)CC1(C)C < C=C(O)CC(C)(C)C(=O)CC < CCC1OCC(O)=CC1(C)C < CCC1OC=C(O)CC1(C)C
0.0, 5.5 ± 0.5, 8.4 ± 0.4, 8.6 ± 0.4

C/C=C(/NC)C(O)F < CC/C(=N/C)C(O)F < CN/C(=C\O)C(C)F < CN/C(=C\F)C(C)O
0.0, 1.8 ± 0.6, 4.9 ± 0.6, 11.2 ± 0.6

CC(=O)C[C@H]1C[C@H](Cl)CC1=N < CC(=O)CCCC(Cl)CC#N < C=C(O)CCCC(Cl)CC#N < CC(=O)CCCC(Cl)C=C=N
0.0, 0.4 ± 0.8, 11.7 ± 0.8, 26.4 ± 0.8